ClCOc1ccccc1 with 11 partners: lowest computed barriers found (gas phase, electronic energies; reactants and products apart; from a machine-learned potential, ±4 kJ/mol)

barrier and reaction energy in kJ/mol
ozone → ClCO[C@@]12C=CC=C[C@@H]1OOO2   57   -112
performic acid → ClCO[C@@]12C=CC=C[C@@H]1O2.O=CO   90   -96
nitrone → CN1C[C@@H]2C(OCCl)=CC=C[C@@H]2O1   103   5
borane → B[C@H]1C=C[C@H](OCCl)C=C1   140   10
2-methoxybutadiene → C=C(OC)[C@@H]1C[C@]2(OCCl)C=C[C@H]1C=C2   150   24
methylborane → CB[C@H]1C=C[C@H](OCCl)C=C1   151   12
1,3-butadiene → C=C[C@@H]1C[C@H]2C=C[C@]1(OCCl)C=C2   155   29
hydrogen chloride → ClCOC1(Cl)C=CC=CC1   159   66
isoprene → C=C[C@@]1(C)C[C@H]2C=C[C@@H]1C(OCCl)=C2   165   33
vinyl alcohol → O[C@@H]1C[C@H]2C=C[C@]1(OCCl)C=C2   175   15
hydroxyborane → OBC1C=CCC=C1OCCl   180   -9